Retro-[4+2] cycloaddition, calculated (gas phase, no zero-point energy; closed-shell steps only; from a machine-learned potential, ±0.7 kcal/mol)

(barrier; kcal/mol)
- S=C1CC=N/C(=N\S)S1 → C=CN=C=NS.S=C=S: 49.5
- NC(=S)C1=NOCCC1 → C=C.C=C(N=O)C(N)=S: 63.5
- O=CC1=COCSC1 → C=C(C=O)C=O.C=S: 39.6
- CCCC1CCCN=C1F → C=C.C=N/C(F)=C/CCC: 69.5
- NC1=CN(N)CCC1Cl → C=C.N/N=C/C(N)=C\Cl: 64.7
- CCOC1=C=NN(F)CO1 → C=O.CCOC#C/N=N/F: 31.1
- O=C1C=CNCC1 → C=C.N=CC=C=O: 70.7
- C=C(C)Cc1oo[nH]oc1S → C=C(C)CC(=O)C(=O)S.N=O: 6.1
- CC1=CNC(CBr)SS1 → CC(=S)C=N.S=CCBr: 43.6
- CC1=CCC(C)CS1 → C=CC.C=CC(C)=S: 55.2